Calculated start, saddle point and product (gas phase, no zero-point energy; ±0.03 eV)

CSCN(C=O)CCCO → C=CCO.CSC/N=C/O

Start (Å)
C -1.51 -0.05 -0.02
N -0.46 0.66 0.72
C -0.36 0.56 2.06
O -1.09 -0.10 2.78
C 0.45 1.48 -0.01
C -1.66 -1.54 0.26
C -0.39 -2.37 0.14
O 0.54 -2.13 1.19
S 1.65 0.49 -0.97
C 2.18 1.81 -2.08
H -1.28 0.10 -1.07
H -2.47 0.44 0.19
H 0.48 1.15 2.46
H 0.98 2.13 0.69
H -0.10 2.12 -0.72
H -2.37 -1.92 -0.48
H -2.10 -1.70 1.24
H -0.66 -3.43 0.11
H 0.14 -2.14 -0.79
H 0.04 -2.02 2.00
H 2.66 2.61 -1.53
H 1.35 2.20 -2.65
H 2.91 1.37 -2.76

Saddle point (Å), 2.66 eV above the start
C -1.55 -0.52 -0.33
N -0.64 0.97 0.65
C -0.07 0.53 1.74
O -0.65 -0.36 2.46
C 0.14 1.86 -0.18
C -1.57 -1.67 0.46
C -0.48 -2.70 0.31
O -0.15 -3.36 1.53
S 1.56 1.00 -0.93
C 2.10 2.30 -2.05
H -0.82 -0.41 -1.12
H -2.47 0.04 -0.46
H 0.93 0.86 2.03
H 0.50 2.71 0.40
H -0.49 2.23 -0.99
H -2.54 -2.03 0.79
H -1.22 -1.02 1.64
H -0.77 -3.50 -0.37
H 0.41 -2.21 -0.12
H 0.03 -2.68 2.18
H 2.39 3.19 -1.50
H 1.32 2.54 -2.77
H 2.97 1.91 -2.59

Product (Å), 1.09 eV from the start
C -2.51 -1.45 -0.51
N -0.33 1.23 0.30
C -0.22 0.87 1.50
O -1.13 0.08 2.10
C 0.73 2.05 -0.23
C -2.02 -2.43 0.25
C -0.56 -2.66 0.48
O -0.24 -2.78 1.86
S 1.68 1.04 -1.41
C 2.79 2.33 -1.99
H -1.86 -0.74 -1.00
H -3.58 -1.34 -0.66
H 0.58 1.15 2.18
H 1.41 2.42 0.55
H 0.31 2.89 -0.76
H -2.69 -3.12 0.75
H -1.78 -0.17 1.43
H -0.26 -3.61 0.03
H 0.02 -1.87 -0.00
H -0.44 -1.93 2.27
H 3.39 2.73 -1.17
H 2.23 3.14 -2.46
H 3.45 1.88 -2.73

Bond lengths, start to saddle to product (Å; atoms in order): C1–N2 1.46, 2.01, 3.54; C6–H17 1.09, 1.39, 2.55; O4–H17 2.43, 1.20, 0.97